Lowest calculated barriers found (gas phase, no zero-point energy; products apart)

From C=CCCC(C=C)CC#N

| product | barrier (kcal/mol) | reaction energy (kcal/mol) | kind |
|---|---|---|---|
| N#CCC1CC=CCCC1 | 48.5 ± 0.7 | -19.7 ± 0.7 |  |
| CC1CC=C(CC#N)CC1 | 50.4 ± 0.7 | -26.3 ± 0.7 |  |
| C[C@@H]1CC=CC[C@H]1CC#N | 52.5 ± 0.7 | -25.4 ± 0.7 |  |
| C=C=NC/C=C\CCC=C | 54.3 ± 0.7 | 32.0 ± 0.7 | [3,3] sigmatropic shift |
| C=C[C@@H]1C=C=N[C@H](C)CC1 | 62.8 ± 0.7 | 24.6 ± 0.7 |  |
| C=CC1CC=CCC(=N)C1 | 83.0 ± 0.7 | -0.5 ± 0.7 |  |
| C=CCC/C(=C/C)CC#N | 92.3 ± 2.1 | -1.5 ± 0.7 |  |
| C#N.C=CCCC(=C)C=C | 93.6 ± 2.1 | 26.2 ± 0.7 | loss of hydrogen cyanide |